Isomers by computed energy, kcal/mol (electronic energies, gas phase; best shapes found; from a machine-learned potential)

O=C(S)Cc1ccc(F)cc1  0.0
OC(=S)Cc1ccc(F)cc1  2.0 ± 0.8
O/C(S)=C/c1ccc(F)cc1  16.4 ± 0.8

CCCC(C)C(=O)O  0.0
CCC(C)C(=O)OC  9.5 ± 0.3
CCC(=O)C(C)OC  29.5 ± 0.3
CC/C(C)=C(\O)OC  38.3 ± 0.3
CC[C@H](C)[C@@]1(O)CO1  39.4 ± 0.3

N#CC1CC(=O)OC1=O  0.0
O=C=CCC(=O)N=C=O  20.5 ± 0.6
N#COC1C=CC(=O)O1  34.8 ± 0.6
N#COC1=CCC(=O)O1  42.5 ± 0.6
N#COC(=O)CC=C=O  44.2 ± 0.6

C=C1CSC=CC1N  0.0
C=C(C)/C(N)=C\C=S  3.8 ± 0.6
C=C1CSC[C@H]2N[C@@H]12  12.3 ± 0.6
C=C1C[C@H](C=S)[C@H]1N  22.2 ± 0.6
N[C@H]1[C@H]2[C@H]3C[C@]21CS3  51.9 ± 0.6
N[C@H]1[C@@H]2[C@@H]3C[C@@]21CS3  52.1 ± 0.6